Calculated reactions, lowest barriers found (gas phase, electronic energies; relative to separate molecules; products in contact; from a machine-learned potential)

Reactions of C[C@]1(Br)[C@H](O)CC[C@]1(S)Cl

| product | reaction energy (kcal/mol) | barrier (kcal/mol) |
|---|---|---|
| CC1(Br)[C-]([SH+]Cl)CCC1O | 27.7 ± 0.7 | 31.8 ± 0.8 |
| C[C@H](Br)[C@H](O)CCC(=S)Cl | 10.1 ± 0.7 | 79.6 ± 0.7 |
| CC[C@@H](O)[C@](C)(Br)C(=S)Cl | 12.4 ± 0.7 | 80.1 ± 0.7 |

* * *

Reactions of CCC1=C(N)C(N=O)=N1.N#CC1(O)CC1

| product | reaction energy (kcal/mol) | barrier (kcal/mol) |
|---|---|---|
| CCC1=NC2=NOC(C3(O)CC3)=NC12N | 0.3 ± 1.3 | 23.3 ± 1.2 |
| CCC1=[N+]=C(N=O)C1N.N#CC1([O-])CC1 | 12.6 ± 2.3 | 28.2 ± 2.3 |